Calculated barriers (electronic energies, gas phase; machine-learned potential)

CC[C@](O)(S)[C@H](N)O
* CCC(O)(S)C=O.N, activation energy 37.3 ± 0.6 kcal/mol  (loss of ammonia)
* CCC(=S)C(N)O.O, activation energy 40.1 ± 0.6 kcal/mol  (loss of water)
* CCC(=O)C(N)O.S, activation energy 48.8 ± 0.6 kcal/mol  (loss of hydrogen sulfide)
* CCC(=O)C=O.N.S, activation energy 54.2 ± 0.6 kcal/mol
* CCC(O)(S)C=N.O, activation energy 58.9 ± 0.6 kcal/mol  (loss of water)

---

OC1=COCP1
* C=[PH]=C(O)C=O, activation energy 43.8 ± 0.4 kcal/mol  (ring opening)
* O=CC1(O)CP1, activation energy 47.1 ± 2.0 kcal/mol  ([1,3] shift of a group)
* O[C@H]1[C@@H]2OCP12, activation energy 52.0 ± 2.0 kcal/mol
* O[C@H]1[C@H]2OCP12, activation energy 54.7 ± 2.0 kcal/mol
* OC1=C[OH+]C[P-]1, activation energy 56.7 ± 0.4 kcal/mol  (hydrogen shift)
* OC(=P)C1CO1, activation energy 65.0 ± 0.4 kcal/mol  ([1,3] shift of a group)
* O=C1COCP1, activation energy 67.0 ± 0.4 kcal/mol  ([1,3] hydrogen shift)

---

C=CC(C)(CC=N)CN=O
* C=NOC/C=C(/C)CC=N, activation energy 35.7 ± 0.7 kcal/mol  ([3,3] sigmatropic shift)
* C=NOC/C=C(\C)CC=N, activation energy 39.8 ± 0.7 kcal/mol  ([3,3] sigmatropic shift)
* C=CC(=C)CC=N.C=NO, activation energy 44.5 ± 0.7 kcal/mol

---

CCC1=NC(C(C)=S)C=C1
* CCC1=CCC(C(C)=S)=N1, activation energy 24.5 ± 0.7 kcal/mol  ([1,5] hydrogen shift)
* CCC1=CC(C(C)=S)C=N1, activation energy 28.8 ± 0.7 kcal/mol  ([1,5] shift of a group)
* CCc1cccn1C(C)=S, activation energy 29.5 ± 0.7 kcal/mol  ([1,5] shift of a group)
* CCc1ccc(C(C)=S)[nH]1, activation energy 31.7 ± 0.7 kcal/mol  ([1,5] hydrogen shift)
* C=C=S.CCC1C=CC=N1, activation energy 60.4 ± 0.7 kcal/mol